[1,3] shift of a group: 10 computed examples (electronic energies, gas phase; closed-shell steps only; from a machine-learned potential)

barrier, reaction energy in kJ/mol
- NC(=C=O)C(N)N → N/C=C(\N)C(N)=O: 78 ± 2, -147 ± 2
- CC=C=C(C)OP → C/C=C(\P)C(C)=O: 135 ± 2, -94 ± 2
- C[C@@H]1[C@H]2N=C[C@]1(C)[C@H]2O → CC1=CN2[C@@H]([C@@H]1O)[C@@H]2C: 144 ± 9, -33 ± 3
- O=COC1=CC(Cl)O1 → O=C[C@@H]1C(=O)O[C@H]1Cl: 159 ± 2, -108 ± 2
- C=C(NOC)SC(O)=S → CONC(=S)CC(O)=S: 209 ± 3, -56 ± 3
- CC1=C(N)OC(F)=CC1 → CC1=C(N)C(C(=O)F)C1: 219 ± 3, -21 ± 3
- NN=C=C=C(F)F → N/N=C(\F)C#CF: 245 ± 2, 13 ± 2
- COC(Cl)=C=C(C)Cl → C/C(Cl)=C(/C)C(=O)Cl: 251 ± 2, -189 ± 2
- COC1BN(C)OC1=O → CO/C=C1\OBN(C)O1: 264 ± 3, 0 ± 3
- C=C(F)C(F)(F)F → FCC(F)=C(F)F: 349 ± 2, 92 ± 2